Isomers by computed energy, kJ/mol (gas phase, no zero-point energy; best shapes found; machine-learned potential)

CN(C)CC(Br)CC=O < CN(C)CCC(Br)C=O < CN(C)CC(Br)/C=C/O
0, 11 ± 3, 42 ± 3

CCC(=O)C(C)CN < CCC(O)/C(C)=C\N < C/C=C/C(C)(O)CN < C=C(CN)C(O)CC < CC[C@H]1O[C@]1(C)CN < CC/C=[O+]/[C-](C)CN
0, 45 ± 2, 55 ± 2, 74 ± 2, 95 ± 2, 294 ± 2

C=C(CC)CCC=O < CC1CCC2(CC2)O1 < CCC1(CC=O)CC1 < C=COC1(CC)CC1 < C[C@H]1OC2(CC2)[C@H]1C
0, 25 ± 1, 26 ± 1, 95 ± 1, 99 ± 1

CS(=O)CCCC(=O)O < CS(=O)(=O)CCCC=O < CS1(=O)=CCCC(O)O1 < C=S(=O)(O)CCCC=O < CS(=O)(O)=CCCC=O
0, 41 ± 3, 232 ± 3, 236 ± 3, 244 ± 3

O=C(F)CS < OC1(F)CS1 < O/C(F)=C/S < OC(F)[C]S
0, 86 ± 1, 93 ± 1, 279 ± 2

C=C(S)C(O)N(C)C=O < CN1[C@H](O)CC(=S)[C@H]1O < C/N=C/OC/C(S)=C/O < CN1COCC(=S)C1O < C/N=C/OC/C(S)=C\O
0, 14 ± 3, 63 ± 3, 78 ± 3, 83 ± 3